Computed reactions, easiest found (gas phase, electronic energies; relative to the pair in contact; products in contact; closed-shell steps only; machine-learned potential)

CO/C=C/C(C)=O.[Cl-]
- CC(=O)/C=C/[O-].CCl: barrier 84 ± 3 kJ/mol, ΔE +24 ± 2 kJ/mol  (substitution at carbon)
C#CCC(=O)C=C.C=C[O-]
- C=CO.[C-]#CCC(=O)C=C: barrier 25 ± 2 kJ/mol, ΔE +22 ± 2 kJ/mol  (hydrogen transfer between molecules)
- [CH-]=C(CC(=O)C=C)OC=C: barrier 66 ± 2 kJ/mol, ΔE +55 ± 2 kJ/mol  (addition)
- C=CO/C=[C-]\CC(=O)C=C: barrier 80 ± 2 kJ/mol, ΔE +66 ± 2 kJ/mol  (addition)
COC/C=C/C(C)=O.O=P([O-])(O)O
- COCC(CC(C)=O)OP(=O)([O-])O: barrier 184 ± 4 kJ/mol, ΔE -56 ± 4 kJ/mol  (addition)
- CC(=O)/C=C/C[O-].COP(=O)(O)O: barrier 194 ± 4 kJ/mol, ΔE +149 ± 4 kJ/mol  (substitution at carbon)
CC(=O)/C=C/C(C)=O.[F-]
- C=C([O-])/C=C/C(C)=O.F: barrier 10 ± 3 kJ/mol, ΔE -9 ± 3 kJ/mol  (hydrogen transfer between molecules)
C=CC(=O)COC.C[O-]
- C=C/C([O-])=C/OC.CO: barrier 10 ± 2 kJ/mol, ΔE -44 ± 2 kJ/mol  (hydrogen transfer between molecules)
- C=C=C([O-])COC.CO: barrier 33 ± 2 kJ/mol, ΔE +15 ± 2 kJ/mol  (hydrogen transfer between molecules)
CC(=O)/C=C\F.[Cl-]
- C=C([O-])C(Cl)CF: barrier 328 ± 2 kJ/mol, ΔE +96 ± 2 kJ/mol  (addition)